Loss of carbon dioxide, calculated barrier and reaction energy (electronic energies, gas phase; products apart; closed-shell steps only)

barrier, reaction energy in kJ/mol
- C[C@@H]1N=NCC[C@]1(F)C(=O)O → C[C@@H]1N=NCC[C@H]1F.O=C=O: 331 ± 3, -31 ± 3
- O=C(Cl)OC1C=C1 → ClC1C=C1.O=C=O: 101 ± 2, -63 ± 2
- O=C1ON(S)C(Cl)(Cl)S1 → O=C=O.SN1SC1(Cl)Cl: 129 ± 9, -85 ± 3
- O=C1ON(S)C(Cl)(Cl)S1 → O=C=O.S=NC(S)(Cl)Cl: 115 ± 3, -86 ± 9
- O=COc1cc(O)no1 → O=C=O.Oc1ccon1: 362 ± 3, -90 ± 3